Computed reactions and their energies (gas phase, electronic energies; reactants and products apart; machine-learned potential, ±0.6 kcal/mol)

Reactant: SC1=CC(Cl)CCN1
Product: Cl.S=C1C=CCCN1
Reaction energy: 1.8 kcal/mol

Reactant: SC1=CC(Cl)CCN1
Product: SC1(Cl)C=CCCN1
Reaction energy: 5.2 kcal/mol

Reactant: SC1=CC(Cl)CCN1
Product: [S-]C1=CC(Cl)CC[NH2+]1
Reaction energy: 18.1 kcal/mol

Reactant: SC1=CC(Cl)CCN1
Product: S=C1CC(Cl)CCN1
Reaction energy: -13.9 kcal/mol

Reactant: SC1=CC(Cl)CCN1
Product: [SH2+]C1=CC(Cl)CC[N-]1
Reaction energy: 63.5 kcal/mol

* * *

Reactant: CCC(C)(CN)OBr
Product: Br.C=N.CCC(C)=O
Reaction energy: -4.4 kcal/mol

Reactant: CCC(C)(CN)OBr
Product: CCC(C)(Br)OCN
Reaction energy: -32.9 kcal/mol

* * *

Reactant: C[Si]1(C)C=C1.OCOCSS
Product: C=C[Si](C)(C)OCOCSS
Reaction energy: -68.9 kcal/mol

Reactant: C[Si]1(C)C=C1.OCOCSS
Product: C.C[Si]1(OCOCSS)C=C1
Reaction energy: -25.4 kcal/mol

* * *

Reactant: Cc1cc(=S)n(N)o1
Product: C/C([O-])=C/C(=S)N=[NH2+]
Reaction energy: 8.3 kcal/mol